Computed reactant, transition state and product (gas phase, electronic energies; ±0.5 kcal/mol)

CCC(=O)OC(O)O[SiH3] → CCC(=O)O.O=CO[SiH3]

Reactant (Å):
C 2.2 -1.9 -0.2
C 0.7 -2.2 0.1
C -0.2 -1.2 -0.6
O -0.4 -1.2 -1.7
O -0.6 -0.3 0.3
C -1.5 0.7 -0.3
O -0.8 1.5 -1.3
O -1.9 1.6 0.7
Si -1.0 2.9 1.2
H 2.8 -2.7 0.3
H 2.5 -1.0 0.2
H 2.4 -2.0 -1.3
H 0.5 -2.2 1.2
H 0.4 -3.2 -0.3
H -2.3 0.2 -0.7
H -0.6 0.8 -2.0
H -1.5 3.2 2.5
H 0.5 2.5 1.3
H -1.2 4.0 0.3

Transition state (Å), 13.5 kcal/mol above it:
C 2.3 -1.9 -0.2
C 0.9 -2.1 0.1
C -0.0 -1.0 -0.4
O 0.1 -0.7 -1.6
O -0.8 -0.5 0.4
C -1.9 0.8 -0.3
O -1.2 1.3 -1.3
O -2.1 1.6 0.7
Si -1.0 2.9 1.0
H 3.0 -2.7 0.1
H 2.7 -0.9 0.3
H 2.5 -1.7 -1.3
H 0.7 -2.3 1.2
H 0.6 -3.1 -0.4
H -2.7 0.1 -0.5
H -0.6 0.3 -1.7
H -1.4 3.3 2.4
H 0.4 2.4 1.0
H -1.2 3.9 0.0

Product (Å), at -6.5 kcal/mol:
C 2.6 -2.0 -0.2
C 1.1 -2.3 0.2
C 0.2 -1.2 -0.1
O 0.3 -0.7 -1.4
O -0.7 -0.8 0.6
C -2.3 1.2 -0.4
O -1.5 1.4 -1.3
O -2.5 2.0 0.6
Si -1.3 3.1 0.9
H 3.2 -2.9 0.0
H 2.9 -1.1 0.3
H 2.7 -1.8 -1.3
H 1.0 -2.6 1.2
H 0.8 -3.2 -0.4
H -3.1 0.4 -0.5
H -0.3 -0.0 -1.5
H -1.6 3.7 2.2
H 0.0 2.5 0.9
H -1.4 4.2 -0.1

Changing bonds at start, saddle and product (Å; atoms numbered as listed): O5-C6 1.45, 1.81, 2.83; O7-H16 0.97, 1.18, 1.86; O4-H16 2.04, 1.22, 0.97


CCC1=CC1=O → C#CCC.[C-]#[O+] (retro-[2+1] cycloaddition)

Reactant (Å):
C -0.1 0.2 -1.7
C 0.1 -0.8 -0.5
C -0.0 -0.1 0.8
C 0.6 0.2 2.0
C -0.7 0.7 1.8
O -1.7 1.3 2.1
H -1.0 0.7 -1.6
H -0.0 -0.3 -2.6
H 0.7 0.9 -1.6
H -0.7 -1.5 -0.5
H 1.0 -1.3 -0.5
H 1.5 0.1 2.6

Transition state (Å), 38.7 kcal/mol above it:
C -0.3 0.4 -1.5
C 0.4 -0.6 -0.5
C 0.1 -0.3 0.9
C -0.5 -0.8 1.9
C 0.6 1.1 1.4
O 0.7 1.9 2.3
H -0.1 1.4 -1.2
H 0.0 0.3 -2.5
H -1.4 0.3 -1.4
H 0.2 -1.6 -0.8
H 1.5 -0.4 -0.6
H -1.1 -1.7 2.2

Product (Å), at -7.8 kcal/mol:
C -0.5 0.2 -1.5
C 0.3 -0.8 -0.6
C -0.2 -0.9 0.7
C -0.7 -1.0 1.8
C 1.4 2.0 1.4
O 1.2 2.3 2.4
H -0.5 1.2 -1.0
H -0.0 0.3 -2.5
H -1.5 -0.1 -1.6
H 0.4 -1.7 -1.1
H 1.4 -0.4 -0.6
H -1.1 -1.2 2.8

Changing bonds at start, saddle and product (Å; atoms numbered as listed): C3-C5 1.43, 1.59, 3.36; C4-C5 1.43, 2.23, 3.67


C=C1C(C)CCC1(C)C → C=CC(C)C(C)=C(C)C

Reactant (Å):
C -0.7 -1.4 -1.5
C -0.4 -0.7 -0.4
C -1.1 -0.6 0.9
C -2.4 0.1 0.8
C -0.1 0.1 1.8
C 0.6 1.0 0.9
C 0.8 0.2 -0.4
C 2.1 -0.6 -0.3
C 0.9 1.1 -1.6
H -1.6 -2.1 -1.4
H -0.2 -1.4 -2.4
H -1.3 -1.7 1.2
H -3.1 -0.3 0.0
H -2.9 0.2 1.7
H -2.2 1.2 0.5
H 0.6 -0.7 2.2
H -0.6 0.6 2.6
H 0.0 1.9 0.7
H 1.6 1.4 1.3
H 2.1 -1.3 0.5
H 3.0 0.0 -0.3
H 2.2 -1.3 -1.2
H 1.1 0.5 -2.6
H 1.8 1.8 -1.6
H 0.0 1.7 -1.8

Transition state (Å), 88.9 kcal/mol above it:
C 0.4 -2.1 0.3
C -0.1 -0.8 -0.2
C -1.1 -0.3 0.8
C -1.9 1.0 0.6
C -0.2 -0.2 2.0
C 0.6 1.0 2.1
C 0.5 -0.1 -1.3
C 1.6 -0.7 -2.1
C 0.0 1.2 -1.8
H -0.3 -2.7 0.7
H 1.3 -2.5 -0.1
H -1.8 -1.1 1.0
H -2.6 0.9 -0.3
H -2.6 1.1 1.4
H -1.3 1.9 0.5
H 0.5 -1.1 1.8
H -0.7 -0.4 3.0
H 0.9 1.5 1.2
H 1.2 1.2 3.0
H 2.1 -1.6 -1.6
H 2.4 0.0 -2.3
H 1.3 -1.0 -3.1
H 0.1 1.2 -2.9
H 0.7 2.0 -1.5
H -1.0 1.5 -1.6

Product (Å), at +20.6 kcal/mol:
C 0.4 -2.2 -0.0
C 0.1 -0.7 -0.1
C -1.0 -0.3 0.9
C -2.3 0.2 0.3
C -0.5 0.6 2.0
C 0.7 1.0 2.2
C 0.7 0.1 -1.0
C 1.6 -0.3 -2.1
C 0.4 1.6 -1.1
H -0.5 -2.8 -0.2
H 1.1 -2.5 -0.7
H -1.2 -1.2 1.4
H -2.6 -0.6 -0.4
H -3.0 0.3 1.0
H -2.1 1.1 -0.3
H 0.7 -2.5 1.0
H -1.3 0.9 2.7
H 1.6 0.8 1.5
H 1.0 1.7 3.0
H 2.0 -1.3 -2.0
H 2.5 0.3 -2.0
H 1.2 -0.2 -3.1
H -0.1 1.8 -2.0
H 1.3 2.1 -1.1
H -0.2 1.9 -0.2

Bond lengths, start to saddle to product (Å; atoms in order): C5-H16 1.09, 1.21, 3.47; C6-C7 1.54, 3.63, 3.34; C1-H16 4.03, 1.79, 1.09